Lowest calculated barriers found (electronic energies, gas phase; reactants and products apart; closed-shell steps only; from a machine-learned potential)

Reactions of NSC(O)CC(=O)CO

| product | barrier (kcal/mol) | reaction energy (kcal/mol) |
|---|---|---|
| C=C(O)CO.NSC=O | 42.7 ± 0.6 | 20.9 ± 0.6 |
| NS.O=CCC(=O)CO | 57.2 ± 0.6 | 19.7 ± 0.6 |
| NS/C=C/C(=O)CO.O | 63.7 ± 0.6 | 9.9 ± 0.6 |
| N.O=C(CO)CC(O)=S | 66.3 ± 0.6 | -2.2 ± 0.6 |
| CC(=O)CO.NSC=O | 68.9 ± 0.6 | 7.8 ± 0.7 |
| NSC(O)/C=C(\O)CO | 73.0 ± 0.6 | 11.3 ± 0.6 |
| NSC(O)C/C(O)=C\O | 73.0 ± 0.7 | 13.0 ± 0.6 |
| C=O.CC(O)SN.[C-]#[O+] | 74.1 ± 0.7 | 26.1 ± 0.7 |
| C=O.NSC(O)CC=O | 108.1 ± 0.6 | 27.7 ± 0.6 |

Reactions of N=C(S)/C=C/N.N=CNC#CO

| product | barrier (kcal/mol) | reaction energy (kcal/mol) |
|---|---|---|
| N=CNC(=C=O)C(N)CC(=N)S | 7.9 ± 0.9 | -44.9 ± 0.8 |

Reactions of CCC(/N=N\C)=C(\C)Cl

| product | barrier (kcal/mol) | reaction energy (kcal/mol) |
|---|---|---|
| C=N/N=C(/CC)C(C)Cl | 40.0 ± 0.7 | -14.2 ± 0.6 |
| CCC1=NN(C)C1(C)Cl | 47.7 ± 2.1 | -5.2 ± 0.6 |
| CC/C=C(\C)Cl.[CH2-][N+]#N | 49.6 ± 0.6 | 10.0 ± 0.6 |
| C=C=C(CC)/N=N\C.Cl | 68.7 ± 0.6 | 32.2 ± 0.6 |
| C=NN=C=C(C)Cl.CC | 86.0 ± 0.7 | 26.3 ± 0.6 |

Reactions of C/N=C1\CCCC(C)C1

| product | barrier (kcal/mol) | reaction energy (kcal/mol) |
|---|---|---|
| C=CCCCC(=C)NC | 59.7 ± 0.7 | 24.4 ± 0.6 |
| CNC1=CC(C)CCC1 | 65.2 ± 0.6 | 1.6 ± 0.6 |
| C=CCC(C)C/C=N/C | 87.6 ± 2.1 | 23.2 ± 0.6 |

Reactions of CCON(C)C1(C)CC1

| product | barrier (kcal/mol) | reaction energy (kcal/mol) |
|---|---|---|
| CCOCC/C(C)=N\C | 52.9 ± 2.1 | -39.8 ± 0.6 |
| C=NC1(C)CC1.CCO | 55.5 ± 0.6 | -14.1 ± 0.6 |
| C=CC(C)N(C)OCC | 71.5 ± 0.7 | -3.7 ± 0.6 |
| CCOC1(N(C)C)CC1 | 99.8 ± 0.6 | -22.9 ± 0.6 |

Reactions of CN1CC(N)C(=O)S1

| product | barrier (kcal/mol) | reaction energy (kcal/mol) |
|---|---|---|
| C=NCC(N)C(=O)S | 64.5 ± 2.1 | 3.2 ± 0.6 |
| C=NCC(N)C(O)=S | 67.0 ± 0.6 | 2.8 ± 0.6 |
| CN(C)SC(=O)C=N | 113.3 ± 0.6 | 14.4 ± 0.6 |

Reactions of C[C@]1(P)OC[C@H]1C=S

| product | barrier (kcal/mol) | reaction energy (kcal/mol) |
|---|---|---|
| CC(=P)OC/C=C\S | 25.5 ± 0.6 | -6.9 ± 0.6 |
| CC(=P)C(C=S)CO | 44.9 ± 0.6 | -9.1 ± 0.6 |

Reactions of C[C@H]1CC[C@](C)(O)OC1=C=O

| product | barrier (kcal/mol) | reaction energy (kcal/mol) |
|---|---|---|
| CC(=O)CCC(C)C(=O)C=O | 36.4 ± 0.6 | -13.5 ± 0.5 |
| CC(=O)CCC(C)C(O)=C=O | 47.2 ± 0.4 | 7.6 ± 0.4 |
| C=C(O)CCC(C)C(O)=C=O | 65.7 ± 0.5 | 20.8 ± 0.4 |
| C=CCCC(C)(O)OC#CO | 74.2 ± 0.4 | 55.0 ± 0.4 |